Calculated reactions (electronic energies, gas phase; relative to separate molecules; closed-shell steps only)

reaction, barrier (kcal/mol)
C=C(CCCC)OC(C)S>>CC=S.CCCCC(C)=O,28.8 ± 0.7
C=C(CCCC)OC(C)S>>C=C(O)CCCC.CC=S,43.3 ± 0.7
C=C(CCCC)OC(C)S>>C=COC(=C)CCCC.S,60.9 ± 0.7
C=C(CCCC)OC(C)S>>CCCC[C@H]1CS[C@H](C)O1,66.3 ± 2.1
CCCCC=C=C(O)O>>CCCC/C=C/C(=O)O,32.6 ± 0.4
CCCCC=C=C(O)O>>CCCC/C=C\C(=O)O,36.0 ± 0.4
CCCCC=C=C(O)O>>CCCCC=C=C=O.O,47.3 ± 0.4
CCCCC=C=C(O)O>>C#CC(O)O.C=CCC,58.2 ± 0.4
CCCCC=C=C(O)O>>C#CC(=O)O.CCCC,66.4 ± 0.4
C[C@H]1[C@@H](N)CC1(O)O>>C=CC(C)C(=O)O.N,46.5 ± 0.6
C[C@H]1[C@@H](N)CC1(O)O>>CC(C=N)C(C)(O)O,70.5 ± 2.1
C[C@H]1[C@@H](N)CC1(O)O>>CCC(O)(O)CC=N,89.2 ± 0.6
CCCP>>C=CC.P,72.7 ± 0.3
CCCP>>C=P.CC,89.4 ± 2.0
CCCP>>C.C1CP1,95.4 ± 0.3
FC(F)(F)CP>>F.FC(F)=CP,72.6 ± 0.4
FC(F)(F)CP>>C=C(F)F.FP,75.2 ± 0.5
FC(F)(F)CP>>F.FC1(F)CP1,77.9 ± 0.5
FC(F)(F)CP>>FCC(F)(F)P,95.9 ± 0.4
CPN1CC1N.OC1=NSCC1>>CP(N1C[C@H]1N)[C@@]1(O)CCSN1,39.7 ± 0.9
CPN1CC1N.OC1=NSCC1>>CPN1C[C@H]1N[C@@]1(O)CCSN1,47.2 ± 0.9